Loss of carbon monoxide, calculated (gas phase, no zero-point energy; products apart; closed-shell steps only)

(barrier, reaction energy; kJ/mol)
CN1C(=C=O)C1N → CN=C=CN.[C-]#[O+]: 91 ± 2, -73 ± 2
O=CS/C=C/N=N/F → F/N=N/CC=S.[C-]#[O+]: 169 ± 2, +36 ± 2
C=C=C(/C=C\F)C(C)(C)C=O → C=CC(/C=C\F)=C(C)C.[C-]#[O+]: 174 ± 3, -57 ± 3
O=C(F)C(=O)C12CN1O2 → O=C(F)C12CN1O2.[C-]#[O+]: 189 ± 3, -10 ± 3
C/C=C(\N=O)OC=O → CCC(=O)N=O.[C-]#[O+]: 208 ± 9, +2 ± 9
COCC(O)C(=O)F → COCC(O)F.[C-]#[O+]: 301 ± 2, +42 ± 2
O=CS/C=C/N=N/F → FN/N=C/C=S.[C-]#[O+]: 307 ± 2, +58 ± 2
C/N=C(\C)C#CC=O → C#C/C(C)=N/C.[C-]#[O+]: 332 ± 2, -2 ± 2
C[C@@]12NN[C@@H](C(=O)O1)[C@@H]2F → C[C@]1(O)NN=C[C@@H]1F.[C-]#[O+]: 360 ± 3, +52 ± 3
CC(C(=O)F)C1=CCO1 → CC(F)C1=CCO1.[C-]#[O+]: 383 ± 3, +75 ± 3
CC(C)(Cl)C(=O)F → CC(C)(F)Cl.[C-]#[O+]: 398 ± 2, +49 ± 2